Computed reactions, easiest found (gas phase, no zero-point energy; reactants and products apart; closed-shell steps only; from a machine-learned potential)

C[C@]1(N)[C@@H](N)CO[C@@H]1S
  C[C@@](N)(C=S)[C@@H](N)CO   energy change 9.4 ± 0.7 kcal/mol, barrier 35.6 ± 0.6 kcal/mol
  C[C@@]1([NH3+])[C-](S)OC[C@@H]1N   energy change 63.0 ± 0.6 kcal/mol, barrier 65.1 ± 0.6 kcal/mol  ([1,3] hydrogen shift)
  CC(=N)C(N)COCS   energy change 11.8 ± 0.6 kcal/mol, barrier 97.6 ± 0.7 kcal/mol

CCC(C)OSCO
  CCC(C)O.OC=S   energy change -6.7 ± 0.6 kcal/mol, barrier 57.7 ± 0.6 kcal/mol
  C=O.CCC(C)OS   energy change 21.9 ± 0.6 kcal/mol, barrier 57.8 ± 0.6 kcal/mol  (loss of formaldehyde)
  C/C=C/C.OCSO   energy change 18.1 ± 0.6 kcal/mol, barrier 65.2 ± 0.6 kcal/mol
  CC(O)CCSCO   energy change -13.9 ± 0.6 kcal/mol, barrier 86.7 ± 2.1 kcal/mol

C[C@H]1CC[Si@]1(C)N
  CCCC[Si](C)=N   energy change 25.3 ± 0.5 kcal/mol, barrier 71.0 ± 0.5 kcal/mol
  CCC(C)[Si](C)=N   energy change 26.8 ± 0.5 kcal/mol, barrier 71.1 ± 0.5 kcal/mol

C=C/C(C)=C(/O)CN
  C=C(O)/C(C)=C\CN   energy change 6.0 ± 0.6 kcal/mol, barrier 57.6 ± 0.6 kcal/mol  ([1,5] shift of a group)
  C=CC(C)C(=O)CN   energy change -3.6 ± 0.6 kcal/mol, barrier 66.6 ± 0.6 kcal/mol  ([1,3] hydrogen shift)
  C/C=C(/C)C(=O)CN   energy change -5.6 ± 0.6 kcal/mol, barrier 76.9 ± 2.1 kcal/mol  ([1,5] hydrogen shift)
  CC1=CC[C@H](N)[C@@H]1O   energy change -12.0 ± 0.6 kcal/mol, barrier 77.1 ± 0.6 kcal/mol
  C=CC(C)=C=CN.O   energy change 29.1 ± 0.6 kcal/mol, barrier 93.6 ± 0.6 kcal/mol  (loss of water)
  C=CC(C)=C=O.CN   energy change 23.0 ± 0.6 kcal/mol, barrier 100.6 ± 0.6 kcal/mol  (loss of methylamine)

C[C@]1(Cl)C[C@H]1O.O=C=C1NCS1
  C[C@]1(Cl)C[C@H]1O/C(O)=C1/NCS1   energy change -25.8 ± 0.8 kcal/mol, barrier 25.4 ± 0.9 kcal/mol  (addition)
  C[C@]1(Cl)C[C@H]1OC(=O)[C@H]1NCS1   energy change -50.3 ± 0.8 kcal/mol, barrier 31.9 ± 0.8 kcal/mol  (addition)
  C[C@]1(Cl)C[C@H]1OC(=O)[C@@H]1NCS1   energy change -52.1 ± 0.8 kcal/mol, barrier 34.9 ± 0.8 kcal/mol  (addition)

N=C1CCC(Br)C1=N
  Br.N=C1C=CCC1=N   energy change 15.7 ± 0.6 kcal/mol, barrier 60.7 ± 0.6 kcal/mol  (loss of hydrogen bromide)
  [NH-]C1=C(Br)CCC1=[NH2+]   energy change 21.8 ± 0.6 kcal/mol, barrier 85.5 ± 0.6 kcal/mol  ([1,4] hydrogen shift)
  N#CC(=N)CCCBr   energy change 3.6 ± 0.6 kcal/mol, barrier 98.7 ± 0.7 kcal/mol
  CCC(Br)C(=N)C#N   energy change 3.9 ± 0.6 kcal/mol, barrier 100.7 ± 0.6 kcal/mol

BC(=C)SC
  C[S+]1[BH-]2CC21   energy change 6.3 ± 0.4 kcal/mol, barrier 35.6 ± 0.4 kcal/mol
  C=C[S+]1[BH2-]C1   energy change -3.6 ± 0.4 kcal/mol, barrier 63.6 ± 0.4 kcal/mol
  [BH2-]=C(C)[S+]=C   energy change 13.5 ± 0.4 kcal/mol, barrier 70.9 ± 2.0 kcal/mol  ([1,4] hydrogen shift)

O=C(F)OC(=O)CC=S
  O=C(O)F.O=C=CC=S   energy change 14.6 ± 0.6 kcal/mol, barrier 32.3 ± 0.6 kcal/mol
  O=C(F)OC(=O)/C=C/S   energy change -4.5 ± 0.6 kcal/mol, barrier 52.5 ± 0.6 kcal/mol  ([1,3] hydrogen shift)
  O=C(F)OC1(O)C=CS1   energy change 15.1 ± 0.6 kcal/mol, barrier 66.0 ± 0.7 kcal/mol
  O=C(F)O/C(O)=C/C=S   energy change 9.0 ± 0.6 kcal/mol, barrier 67.9 ± 0.6 kcal/mol  ([1,3] hydrogen shift)